Computed reactions, easiest found (gas phase, no zero-point energy; relative to separate molecules; products apart, ions in contact; closed-shell steps only)

product, barrier, reaction energy (kcal/mol)

Reactions of CC(C)(N)/N=C/O
CC(C)(N)NC=O	35.1 ± 0.5	-12.9 ± 0.5
CC(C)=N.N=CO	60.2 ± 0.5	+13.8 ± 0.5
C=C(C)/N=C/O.N	71.8 ± 0.5	+16.3 ± 0.5
C.CC(=N)/N=C/O	97.6 ± 0.5	+10.6 ± 0.5


Reactions of CN1CCC(C)(N)C1
CC1=CCN(C)C1.N	70.5 ± 0.6	+16.2 ± 0.6
C=C1CCN(C)C1.N	73.6 ± 0.6	+17.9 ± 0.6
C[NH+]1C[CH-]C(C)(N)C1	74.7 ± 0.6	+68.3 ± 0.6
C.CN1CCC(=N)C1	87.4 ± 2.1	+14.7 ± 0.6
CCN(C)CC(C)=N	95.3 ± 0.6	+9.9 ± 0.6
CC(=N)CCN(C)C	98.4 ± 0.6	+11.8 ± 0.6
C=C(N)CN(C)CC	98.9 ± 0.6	+12.3 ± 0.6
C[C@@H]1CCN(C)[C@@H]1N	107.6 ± 0.6	-1.5 ± 0.6


Reactions of CC[C@@H](S)[C@H](S)SSC
CCC(S)C=S.CSS	46.4 ± 0.6	+21.3 ± 0.6
CCC(S)C(=S)S.CS	69.3 ± 0.6	+18.7 ± 0.6
C/C=C/C(S)SSC.S	69.4 ± 0.7	+18.6 ± 0.6
C=S.CCC(S)C(S)S	71.4 ± 0.7	+32.4 ± 0.6


Reactions of CC(C)(C)/C(CF)=C(/N)[SiH3]
C=C(C(=N)[SiH3])C(C)(C)C.F	26.3 ± 0.7	+6.5 ± 0.7
CC(C)(C)/C(CF)=C(/[NH3+])[SiH2-]	59.5 ± 0.7	+49.6 ± 0.7
CC(C)(C)C(CF)C(=N)[SiH3]	63.2 ± 0.7	-2.4 ± 0.7
CC(C)(C)/C(=C/N[SiH3])CF	77.2 ± 0.7	-17.8 ± 0.7


Reactions of C[C@@H]1[C@H]2C[C@@]12Cl
C=C/C(Cl)=C/C	38.7 ± 0.5	-30.6 ± 0.4
C=C(Cl)/C=C\C	41.4 ± 0.5	-26.9 ± 0.4
CC(Cl)C1=CC1	61.0 ± 2.0	+4.5 ± 0.4
C=CC1(Cl)CC1	85.5 ± 0.4	-18.2 ± 0.4
CC1C2=C1C2.Cl	90.6 ± 2.1	+67.1 ± 0.4


Reactions of C#CCCl.CC#CN1CO1
C=O.CC1(C#N)C=C1CCl	15.1 ± 0.7	-77.0 ± 0.7


Reactions of CC1=C(Cl)CCCN1
C=C.C=C(Cl)C(C)=N	61.1 ± 0.6	+37.9 ± 0.6
CC(=N)C1(Cl)CCC1	77.3 ± 2.1	+14.8 ± 0.6
CC1=C=CCCN1.Cl	80.6 ± 0.6	+56.8 ± 0.6
CC1=[NH+]C[C@@H]2C[C@H]12.[Cl-]	85.3 ± 0.6	+10.9 ± 0.6
C=N/C(C)=C(/Cl)CC	106.6 ± 0.6	+20.2 ± 0.6


Reactions of C=C/C=C/C(N)Cl
C=C/C=C/C=N.Cl	24.4 ± 0.5	+13.7 ± 0.5
C=C/C=C/C=[NH2+].[Cl-]	39.0 ± 0.6	+37.4 ± 0.5